Calculated reactions, lowest barriers found (electronic energies, gas phase; products apart)

{"reactant": "C=C(OCCl)C(C)=C(C)C", "reactions_kcal_mol": [{"product": "CC1=C(OCCl)CC1(C)C", "reaction_energy": 5, "barrier": 45, "error": 1, "type": "ring closure (ring of 4)"}, {"product": "C=C=C(C)C(C)C.O=CCl", "reaction_energy": 16, "barrier": 54, "error": 1}]}

* * *

{"reactant": "CS[C@@](C)(S)[C@](O)(S)Cl", "reactions_kcal_mol": [{"product": "CSC(C)(S)C(=O)S.Cl", "reaction_energy": -1, "barrier": 26, "error": 1, "type": "loss of hydrogen chloride"}, {"product": "CSC(C)(S)C(O)=S.Cl", "reaction_energy": 2, "barrier": 30, "error": 1, "type": "loss of hydrogen chloride"}, {"product": "C[SH+]C(C)([S-])C(O)(S)Cl", "reaction_energy": 31, "barrier": 35, "error": 1, "type": "[1,3] hydrogen shift"}, {"product": "CC(=S)C(O)(S)Cl.CS", "reaction_energy": 17, "barrier": 42, "error": 1, "type": "loss of methanethiol"}, {"product": "CSC(C)(S)C(=S)Cl.O", "reaction_energy": 11, "barrier": 43, "error": 1, "type": "loss of water"}, {"product": "C=C(S)C(O)(S)Cl.CS", "reaction_energy": 24, "barrier": 62, "error": 2, "type": "loss of methanethiol"}]}